Calculated reaction energies (electronic energies, gas phase; relative to separate molecules; machine-learned potential, ±1.2 kJ/mol)

Reactant: C=CCC1CO1.O
Product: C=CCC(O)CO
Reaction energy: -112 kJ/mol

Reactant: C=CCC1CO1.O
Product: C[C@H](O)C[C@@H]1CO1
Reaction energy: -68 kJ/mol

Reactant: C=CCC1CO1.O
Product: C[C@H](O)C[C@H]1CO1
Reaction energy: -72 kJ/mol

Reactant: C=CCC1CO1.O
Product: OCCCC1CO1
Reaction energy: -60 kJ/mol